Calculated start, saddle point and product (electronic energies, gas phase; from a machine-learned potential, ±6 kJ/mol)

CC/C=C/CN1NO1 → CC/C=C/C[N+](=N)[O-] (ring opening)

Reactant (Å):
C -0.12 0.56 -2.98
C -0.11 1.19 -1.59
C 0.28 0.20 -0.54
C -0.52 -0.22 0.44
C -0.11 -1.23 1.46
N -0.21 -0.61 2.79
N 1.08 -0.11 3.15
O 0.60 -1.37 3.71
H -0.87 -0.23 -3.03
H -0.36 1.30 -3.75
H 0.85 0.13 -3.22
H -1.09 1.61 -1.36
H 0.60 2.02 -1.58
H 1.29 -0.20 -0.60
H -1.53 0.17 0.51
H -0.79 -2.08 1.48
H 0.91 -1.58 1.29
H 0.87 0.56 3.90

Transition state (Å), 114 kJ/mol above it:
C -0.09 0.54 -2.99
C -0.08 1.18 -1.60
C 0.30 0.19 -0.54
C -0.51 -0.20 0.44
C -0.11 -1.22 1.46
N -0.09 -0.60 2.79
N 0.96 0.18 3.01
O 0.41 -1.50 3.78
H -0.82 -0.26 -3.04
H -0.33 1.28 -3.76
H 0.89 0.11 -3.23
H -1.06 1.60 -1.38
H 0.64 2.00 -1.59
H 1.29 -0.23 -0.60
H -1.51 0.22 0.53
H -0.84 -2.03 1.53
H 0.88 -1.63 1.26
H 0.84 0.47 3.98

Product (Å), at -198 kJ/mol:
C 0.05 0.48 -3.02
C 0.17 1.11 -1.63
C 0.42 0.09 -0.57
C -0.38 -0.12 0.47
C -0.11 -1.19 1.47
N 0.07 -0.69 2.87
N -0.13 0.54 3.08
O 0.40 -1.55 3.71
H -0.79 -0.22 -3.05
H -0.10 1.24 -3.78
H 0.95 -0.08 -3.27
H -0.73 1.67 -1.39
H 1.00 1.83 -1.64
H 1.32 -0.51 -0.68
H -1.27 0.47 0.61
H -0.93 -1.90 1.56
H 0.80 -1.74 1.25
H 0.03 0.67 4.08

Changing bonds at start, saddle and product (Å; atoms numbered as listed): N7–O8 1.46, 1.92, 2.25